Computed reactant, transition state and product (gas phase, electronic energies; ±0.6 kcal/mol)

CC[Si](C)(C)CCN → C=C.CC[Si](C)(C)N (loss of ethylene)

Start (Å)
C -0.377 0.827 2.231
C -0.227 -0.579 1.643
Si -0.463 -0.715 -0.216
C -0.844 -2.500 -0.636
C -1.891 0.357 -0.765
C 1.137 -0.288 -1.120
C 1.890 0.941 -0.628
N 1.045 2.131 -0.748
H -1.386 1.207 2.071
H -0.189 0.836 3.306
H 0.302 1.534 1.757
H 0.754 -0.992 1.897
H -0.954 -1.250 2.114
H -1.798 -2.811 -0.207
H -0.898 -2.652 -1.715
H -0.072 -3.167 -0.247
H -1.689 1.404 -0.543
H -2.813 0.066 -0.258
H -2.060 0.264 -1.838
H 1.795 -1.160 -1.041
H 0.922 -0.177 -2.189
H 2.139 0.819 0.429
H 2.839 1.038 -1.167
H 1.547 2.956 -0.449
H 0.802 2.280 -1.719

Saddle point (Å), 51.7 kcal/mol above the start
C 0.063 0.963 2.268
C -0.138 -0.381 1.560
Si -0.502 -0.232 -0.277
C -1.035 -1.776 -1.195
C -2.150 0.731 -0.296
C 1.833 -0.972 -0.784
C 2.128 0.408 -0.731
N 0.512 1.160 -0.973
H -0.795 1.621 2.129
H 0.202 0.831 3.340
H 0.944 1.486 1.893
H 0.709 -1.036 1.752
H -1.017 -0.877 1.989
H -2.086 -2.003 -1.001
H -0.921 -1.626 -2.271
H -0.417 -2.629 -0.925
H -2.106 1.713 0.178
H -2.920 0.154 0.220
H -2.505 0.882 -1.321
H 2.012 -1.572 0.096
H 1.971 -1.483 -1.730
H 2.400 0.834 0.228
H 2.642 0.896 -1.554
H 0.246 2.092 -0.643
H 0.435 1.184 -1.985

Product (Å), 0.4 kcal/mol from the start
C -0.246 1.052 1.997
C -0.610 -0.176 1.156
Si -1.087 0.228 -0.605
C -1.129 -1.302 -1.667
C -2.777 1.030 -0.609
C 3.381 -1.706 0.224
C 2.994 -0.454 0.463
N 0.158 1.245 -1.250
H -1.062 1.777 2.026
H -0.012 0.783 3.026
H 0.629 1.558 1.588
H 0.234 -0.868 1.137
H -1.440 -0.713 1.624
H -1.896 -1.996 -1.320
H -1.356 -1.058 -2.707
H -0.170 -1.817 -1.642
H -2.790 1.938 -0.003
H -3.537 0.354 -0.209
H -3.077 1.306 -1.622
H 4.024 -2.241 0.909
H 3.066 -2.231 -0.667
H 3.313 0.065 1.357
H 2.345 0.080 -0.218
H 0.371 2.110 -0.777
H 0.180 1.400 -2.246

Changing bonds at start, saddle and product (Å; atoms numbered as listed): Si3-C6 1.89, 2.50, 4.94; C7-N8 1.46, 1.80, 3.72; Si3-N8 3.26, 1.86, 1.73